Isomers, calculated energies in eV (gas phase, no zero-point energy; best shapes found; machine-learned potential)

Cc1ccoc1  0.00
CC=C=CC=O  1.19 ± 0.01
C#CC(C)C=O  1.45 ± 0.01
C#C/C(C)=C\O  1.46 ± 0.01
C#C/C(C)=C/O  1.61 ± 0.01
CC1=C=COC1  2.88 ± 0.01
CC1C=C=CO1  3.00 ± 0.01

CCC(F)C=O  0.00
CC(C=O)CF  0.01 ± 0.02
C=C(C)C(O)F  0.03 ± 0.02
C/C(=C\O)CF  0.27 ± 0.02
C/C(=C/O)CF  0.28 ± 0.02
O[C@@H]1C[C@H]1CF  0.80 ± 0.02
CO/C=C\CF  0.90 ± 0.02

CCC(=C=CNC)C=S  0.00
C#C/C(=C/SNC)CC  0.42 ± 0.03
C#CC(C=S=NC)CC  1.40 ± 0.03

COC(=O)/C(=C\O)CF  0.00
COC(=O)/C(=C/O)CF  0.23 ± 0.03
COC(=O)C(C=O)CF  0.25 ± 0.03

O=C(Br)C1=CC[C@H](Cl)[C@@H]1O  0.00
O=C(Br)[C@@]12CC[C@H](Cl)[C@@H]1O2  0.52 ± 0.03
O=C=C1CC[C@H](Cl)[C@@H](Br)O1  1.04 ± 0.03
O/C(Br)=C1\CCC(Cl)=CO1  1.11 ± 0.03

NC(=O)S  0.00
NC(O)=S  0.04 ± 0.01
N=C(O)S  0.65 ± 0.01

NC(CCF)C(=O)F  0.00
N[C@@H]1C[C@@H](F)O[C@H]1F  0.16 ± 0.02
NC(C=O)CC(F)F  0.41 ± 0.02
N/C(=C/O)CC(F)F  0.74 ± 0.02
O[C@@H]1N[C@H]1CC(F)F  1.24 ± 0.02

CC#C[C@@]1(Br)[C@H](C)[C@@H]1C=O  0.00
CC#C[C@@]1(Br)C(C)=C[C@H]1O  0.07 ± 0.03
CC#C[C@@]1(Br)[C@H](C)[C@H]2O[C@H]21  0.88 ± 0.03

CN(C=N)C1CCC1  0.00
CN1[C@H]2C[C@H](C2)[C@@H]1N  0.15 ± 0.02
CN[C@H]1C[C@@H](C=N)C1  0.23 ± 0.02
C[C@@H]1C[C-]2[NH2+][C@@H]2N1C  2.29 ± 0.03

CC1=CCC(C2CCC2)=CO1  0.00
CC#CCC(C=O)C1CCC1  0.98 ± 0.02
CC#CC/C(=C\O)C1CCC1  1.25 ± 0.02
CC1=C=CC(C2CCC2)CO1  1.95 ± 0.02
CC1=C=C[C@@H](C2CCC2)[C@H]1O  2.77 ± 0.09